Loss of fluoromethane, calculated (gas phase, no zero-point energy; products apart; closed-shell steps only; ±0.6 kcal/mol)

barrier, reaction energy in kcal/mol
CC1CC(Cl)=NN1F | CF.ClC1=NN=CC1 | 85.8 | -16.6
C=CC(F)(F)OC | C=CC(=O)F.CF | 77.9 | 5.1
CC1=NCCC1(CF)CCl | CC1=C(CCl)CC=N1.CF | 82.5 | 22.9
COC1=CCCC1CF | CF.COC1=CCC=C1 | 81.6 | 22.6